Calculated reactions, lowest barriers found (gas phase, electronic energies; products apart; closed-shell steps only; machine-learned potential, ±0.6 kcal/mol)

**CO[C@]1(C(=O)Cl)C[C@@H]1S**

| product | barrier (kcal/mol) | reaction energy (kcal/mol) |
|---|---|---|
| COC(C)(C=S)C(=O)Cl | 63 | -5 |
| C=O.O/C(Cl)=C1\CC1S | 76 | +38 |